Calculated reactions, lowest barriers found (electronic energies, gas phase; relative to separate molecules; machine-learned potential, ±3 kJ/mol)

BC(=C)C(C)C.S=C=C1NN1
  BC1(C(C)C)CC(=S)C12NN2   barrier 45 kJ/mol, energy change -182 kJ/mol  ([2+2] cycloaddition)